Calculated reactions and barriers (gas phase, no zero-point energy; reactants and products apart; from a machine-learned potential, ±3 kJ/mol)

C=C=CC(N)[OH:3].NC(F)[O:1][CH:2]=O → C=C=CC(N)[O:3][CH:2]=O.NC(F)[OH:1] (exchange): broken O1-C2, O3-H4; formed O1-H4, C2-O3; Ea = 174 kJ/mol; ΔE = -19 kJ/mol

NC(F)O[CH:1]=[O:2].NC(O)[CH:4]=C=[CH2:3] → N[C@H](F)O[CH2:1][O:2][C@H:4](C#[CH:3])[C@@H](N)O (addition): broken C3-H5; formed C1-H5, O2-C4; Ea = 225 kJ/mol; ΔE = 32 kJ/mol

C=[C:2]=[CH:3]C(N)O.O=COC(F)[NH2:1] → C=[CH:2][C@@H:3]([C@@H](N)O)[NH:1][C@@H](F)OC=O (addition): broken N1-H4; formed N1-C3, H4-C2; Ea = 274 kJ/mol; ΔE = -127 kJ/mol


NC(C/[CH:3]=[CH:4]/[SiH3])C(=[CH2:1])[OH:2] → N[C@@H]1C[C@@H:3]([CH2:4][SiH3])[CH2:1]C1=[O:2] (rearrangement): broken O2-H5; formed C1-C3, C4-H5; Ea = 173 kJ/mol; ΔE = -109 kJ/mol

N[CH:2](C(O)=[CH2:1])[CH2:3]/C=[CH:4]/[SiH3] → N/[CH:2]=C(/O)[CH2:1][CH:4]([SiH3])C=[CH2:3] ([3,3] sigmatropic shift): broken C2-C3; formed C1-C4; Ea = 179 kJ/mol; ΔE = 16 kJ/mol

C=C(C(N)C/[CH:2]=[CH:3]/[SiH3])[OH:1] → C=C1[C@H](N)C[C@@H:2]([CH2:3][SiH3])[O:1]1 (rearrangement): broken O1-H4; formed O1-C2, C3-H4; Ea = 226 kJ/mol; ΔE = -45 kJ/mol

NC(C/C=C/[SiH3])C(=[CH2:1])[OH:2] → NC(C/C=C/[SiH3])C([CH3:1])=[O:2] ([1,3] hydrogen shift): broken O2-H3; formed C1-H3; Ea = 247 kJ/mol; ΔE = -49 kJ/mol